Calculated start, saddle point and product (electronic energies, gas phase; ±3 kJ/mol)

CC(N)(F)SC1=CPCC1 → CC(=N)F.S=C1CCPC1

21
reactant, positions in Å
C 0.034 2.533 -2.093
C -0.111 1.533 -0.970
N -1.477 1.307 -0.647
F 0.485 2.055 0.168
S 0.846 0.025 -1.452
C 0.500 -0.991 -0.054
C -0.358 -2.023 -0.101
P -0.309 -3.043 1.403
C 0.505 -1.629 2.309
C 1.267 -0.833 1.238
H 1.086 2.743 -2.266
H -0.476 3.448 -1.803
H -0.407 2.143 -3.008
H -2.009 1.139 -1.490
H -1.578 0.497 -0.048
H -0.906 -2.287 -0.995
H -1.645 -2.856 1.829
H 1.162 -1.993 3.094
H -0.261 -1.003 2.764
H 2.273 -1.237 1.095
H 1.380 0.215 1.508

21
transition state, 140 kJ/mol above the reactant
C -0.658 2.568 -1.694
C -0.723 1.527 -0.635
N -1.601 0.586 -0.503
F -0.089 1.851 0.491
S 1.311 0.115 -1.609
C 0.937 -0.884 -0.321
C -0.239 -1.655 -0.252
P -0.314 -2.618 1.304
C 0.775 -1.329 2.096
C 1.720 -0.887 0.972
H 0.346 2.973 -1.756
H -1.350 3.371 -1.437
H -0.936 2.141 -2.653
H -2.093 0.423 -1.373
H -1.058 -0.489 -0.145
H -0.652 -2.037 -1.179
H -1.566 -2.166 1.789
H 1.313 -1.729 2.952
H 0.170 -0.485 2.426
H 2.527 -1.616 0.853
H 2.179 0.082 1.158

21
product, +34 kJ/mol relative to the reactant
C -0.458 2.818 -1.330
C -1.031 1.802 -0.405
N -2.009 1.026 -0.506
F -0.332 1.750 0.744
S 1.380 -0.378 -1.934
C 0.913 -1.027 -0.521
C -0.278 -1.934 -0.363
P -0.008 -2.842 1.242
C 0.730 -1.281 1.931
C 1.630 -0.802 0.791
H 0.599 2.605 -1.483
H -0.544 3.807 -0.883
H -0.974 2.802 -2.284
H -2.456 1.148 -1.409
H -1.153 -1.282 -0.264
H -0.415 -2.568 -1.235
H -1.313 -2.722 1.769
H 1.289 -1.464 2.846
H -0.047 -0.544 2.132
H 2.538 -1.411 0.755
H 1.941 0.236 0.888

Bond lengths, start to saddle to product (Å; atoms in order): C2–S5 1.85, 2.66, 3.59; N3–H15 1.01, 1.26, 2.47; C7–H15 2.80, 1.43, 1.09


CC1=C=N[C@H](O)[C@H](C)O1 → C[C@@H](C#N)O[C@@H](C)C=O

18
reactant, positions in Å
C 1.082 -0.502 2.346
C 0.136 -0.613 1.214
C -0.471 -1.702 0.667
N -1.029 -1.863 -0.449
C -0.474 -0.793 -1.339
O 0.895 -0.877 -1.589
C -0.888 0.505 -0.613
C -0.384 1.747 -1.311
O -0.401 0.561 0.758
H 0.589 -0.084 3.224
H 1.907 0.160 2.083
H 1.469 -1.485 2.603
H -0.970 -0.850 -2.303
H 1.342 -0.916 -0.735
H -1.978 0.509 -0.551
H 0.697 1.709 -1.415
H -0.828 1.818 -2.302
H -0.659 2.631 -0.740

18
transition state, 73 kJ/mol above the reactant
C 1.175 -0.574 2.274
C 0.345 -0.659 1.042
C -0.543 -1.678 0.658
N -1.233 -1.980 -0.276
C -0.343 -0.646 -1.462
O 0.935 -0.846 -1.399
C -0.840 0.532 -0.660
C -0.493 1.841 -1.343
O -0.211 0.567 0.643
H 0.597 -0.199 3.119
H 2.013 0.100 2.110
H 1.558 -1.560 2.525
H -0.866 -0.990 -2.342
H 1.091 -0.881 -0.309
H -1.917 0.443 -0.515
H 0.576 1.889 -1.538
H -1.035 1.932 -2.284
H -0.775 2.667 -0.696

18
product, -189 kJ/mol relative to the reactant
C 1.218 -0.689 2.127
C 0.388 -0.868 0.873
C -0.905 -1.524 1.181
N -1.925 -2.024 1.400
C 0.388 -0.076 -2.044
O 1.524 -0.452 -1.907
C -0.495 0.424 -0.918
C -0.925 1.851 -1.202
O 0.159 0.416 0.328
H 0.701 -0.030 2.821
H 2.172 -0.246 1.854
H 1.390 -1.649 2.608
H -0.096 -0.067 -3.037
H 0.918 -1.498 0.158
H -1.383 -0.224 -0.895
H -0.056 2.507 -1.195
H -1.415 1.920 -2.171
H -1.621 2.181 -0.435

Changing bonds at start, saddle and product (Å; atoms numbered as listed): N4–C5 1.50, 2.00, 4.58; O6–H14 0.96, 1.10, 2.39; C2–H14 2.31, 1.56, 1.09


C/N=C(\N)C1(C)CCN1 → C/N=C(\N)C(C)=N.C=C (retro-[2+2] cycloaddition)

22
reactant, positions in Å
C 2.521 -0.690 -1.314
N 1.483 0.132 -0.717
C 0.577 -0.478 -0.057
N 0.532 -1.841 0.160
C -0.522 0.321 0.620
C -0.509 0.105 2.122
C -1.877 0.161 -0.119
C -1.523 1.483 -0.819
N -0.504 1.743 0.226
H 2.116 -1.357 -2.084
H 3.258 -0.049 -1.788
H 3.032 -1.306 -0.567
H 1.044 -2.426 -0.476
H -0.349 -2.224 0.454
H -1.289 0.713 2.574
H 0.453 0.410 2.535
H -0.674 -0.941 2.387
H -2.005 -0.719 -0.745
H -2.719 0.255 0.565
H -1.092 1.321 -1.808
H -2.304 2.239 -0.878
H 0.401 1.991 -0.160

22
transition state, 217 kJ/mol above the reactant
C 2.535 -1.288 -1.187
N 1.493 -0.346 -0.843
C 0.831 -0.581 0.245
N 1.098 -1.638 1.105
C -0.216 0.344 0.619
C -0.921 0.255 1.931
C -2.063 0.533 -1.275
C -1.624 1.769 -0.562
N -0.263 1.532 -0.092
H 2.132 -2.289 -1.391
H 3.041 -0.951 -2.087
H 3.280 -1.384 -0.390
H 1.539 -2.439 0.686
H 0.363 -1.886 1.743
H -1.763 0.942 1.965
H -0.249 0.520 2.753
H -1.311 -0.745 2.122
H -1.288 -0.103 -1.681
H -3.032 0.498 -1.761
H -1.649 2.657 -1.206
H -2.260 2.003 0.292
H 0.380 1.443 -0.875

22
product, +42 kJ/mol relative to the reactant
C 2.358 -0.936 -1.787
N 1.592 0.159 -1.228
C 1.137 -0.001 -0.050
N 1.352 -1.104 0.747
C 0.353 1.130 0.566
C -0.160 0.988 1.968
C -2.630 -0.687 -0.842
C -2.849 0.120 0.191
N 0.122 2.199 -0.088
H 1.735 -1.827 -1.930
H 2.751 -0.646 -2.756
H 3.201 -1.213 -1.146
H 1.642 -1.951 0.291
H 0.726 -1.243 1.521
H -0.779 1.849 2.199
H 0.664 0.939 2.681
H -0.764 0.087 2.083
H -2.925 -1.724 -0.821
H -2.157 -0.323 -1.743
H -2.552 1.157 0.165
H -3.322 -0.233 1.097
H 0.554 2.099 -1.011

Bond lengths, start to saddle to product (Å; atoms in order): C5–C7 1.55, 2.65, 3.76; C8–N9 1.48, 1.46, 3.64